Computed reactions, easiest found (gas phase, no zero-point energy; relative to separate molecules; products apart, ions in contact; closed-shell steps only; from a machine-learned potential)

{"reactant": "C/C=C(/F)C#N.COC([SiH3])Cl", "reactions_kcal_mol": [{"product": "CO[C@H](Cl)[SiH2][C@H](C)C(F)=C=N", "barrier": 61, "reaction_energy": 1, "error": 1, "type": "addition"}]}


{"reactant": "C[C@H]1S[C@@H]1CON", "reactions_kcal_mol": [{"product": "C=CC(C)[S-].[NH2+]=O", "barrier": 55, "reaction_energy": 49, "error": 2}]}


{"reactant": "CCC(C)N/C=N/CN", "reactions_kcal_mol": [{"product": "CCC(C)/N=C/NCN", "barrier": 50, "reaction_energy": 1, "error": 1, "type": "[1,3] hydrogen shift"}, {"product": "C=CCC.N=CNCN", "barrier": 62, "reaction_energy": 22, "error": 1}, {"product": "C=N.CCC(C)NC=N", "barrier": 78, "reaction_energy": 20, "error": 2}, {"product": "C/C=C/C.N/C=N/CN", "barrier": 92, "reaction_energy": 19, "error": 1}, {"product": "C.CC/C=N\\C=N\\CN", "barrier": 101, "reaction_energy": 24, "error": 1, "type": "loss of methane"}, {"product": "C/C=N/C=N/CN.CC", "barrier": 102, "reaction_energy": 26, "error": 1, "type": "loss of ethane"}, {"product": "CCCCN/C=N/CN", "barrier": 103, "reaction_energy": 3, "error": 1}]}


{"reactant": "CO[C@H](O)O[C@]1(F)O[C@@H](C)S1", "reactions_kcal_mol": [{"product": "CC=S.COC(O)OC(=O)F", "barrier": 33, "reaction_energy": -3, "error": 1, "type": "retro-[2+2] cycloaddition"}, {"product": "CC=O.COC(O)OC(F)=S", "barrier": 40, "reaction_energy": 9, "error": 1, "type": "retro-[2+2] cycloaddition"}]}